Calculated reactions, lowest barriers found (gas phase, electronic energies; products apart; closed-shell steps only; machine-learned potential)

# C=NC1CSC1(C)C

| product | reaction energy (eV) | barrier (eV) |
|---|---|---|
| C=C(C)SC/C=N/C | +0.10 ± 0.02 | 2.41 ± 0.02 |
| C=NC(CS)C(=C)C | +0.29 ± 0.02 | 2.46 ± 0.09 |
| C=CN=C.CC(C)=S | +0.99 ± 0.02 | 2.95 ± 0.02 |
| C[C@@]12CCN[C@@H]1CS2 | -0.59 ± 0.02 | 3.97 ± 0.03 |